Easiest reactions found, calculated (gas phase, no zero-point energy; products apart; machine-learned potential)

reactant: BN[C@@H]1C[C@H](O)OC1=O
product: BNC(CC=O)C(=O)O
barrier: 196 ± 3 kJ/mol
reaction energy: 19 ± 3 kJ/mol

reactant: BN[C@@H]1C[C@H](O)OC1=O
product: O[C@H]1C[C@H]2NBO[C@@H]2O1
barrier: 215 ± 3 kJ/mol
reaction energy: -14 ± 3 kJ/mol

reactant: BN[C@@H]1C[C@H](O)OC1=O
product: BNC(/C=C\O)C(=O)O
barrier: 286 ± 3 kJ/mol
reaction energy: 50 ± 3 kJ/mol

reactant: BN[C@@H]1C[C@H](O)OC1=O
product: BN1[C@@H]2C[C@H](O)O[C@@]21O
barrier: 288 ± 3 kJ/mol
reaction energy: 182 ± 3 kJ/mol

reactant: BN[C@@H]1C[C@H](O)OC1=O
product: BNC(C=O)CC(=O)O
barrier: 290 ± 3 kJ/mol
reaction energy: 12 ± 3 kJ/mol

reactant: BN[C@@H]1C[C@H](O)OC1=O
product: BNC(=C=O)CC(O)O
barrier: 332 ± 3 kJ/mol
reaction energy: 141 ± 3 kJ/mol

reactant: BN[C@@H]1C[C@H](O)OC1=O
product: BNC1=C(O)OC(O)C1
barrier: 360 ± 3 kJ/mol
reaction energy: 94 ± 3 kJ/mol

reactant: BN[C@@H]1C[C@H](O)OC1=O
product: BN=CC(=O)OC(C)O
barrier: 490 ± 3 kJ/mol
reaction energy: 98 ± 3 kJ/mol

reactant: BN[C@@H]1C[C@H](O)OC1=O
product: B/N=C\C(=O)OC(C)O
barrier: 497 ± 3 kJ/mol
reaction energy: 97 ± 3 kJ/mol

reactant: CC(=N)N(C)C(C)C
product: C/N=C(\C)N.C=CC
barrier: 219 ± 2 kJ/mol
reaction energy: 85 ± 2 kJ/mol

reactant: CC(=N)N(C)C(C)C
product: C=C([NH-])[NH+](C)C(C)C
barrier: 293 ± 2 kJ/mol
reaction energy: 180 ± 2 kJ/mol

reactant: CC(=N)N(C)C(C)C
product: C[C@@H]1C[C@](C)(N)N1C
barrier: 324 ± 9 kJ/mol
reaction energy: 43 ± 2 kJ/mol

reactant: CC(=N)N(C)C(C)C
product: C=NC(C)C.CC=N
barrier: 404 ± 2 kJ/mol
reaction energy: 110 ± 2 kJ/mol

reactant: CC(=N)N(C)C(C)C
product: C.CC(C)N(C)C#N
barrier: 439 ± 2 kJ/mol
reaction energy: 55 ± 2 kJ/mol

reactant: CC(=N)N(C)C(C)C
product: C/C=N/C.CC(C)=N
barrier: 444 ± 2 kJ/mol
reaction energy: 85 ± 2 kJ/mol

reactant: C=NCC(CF)(SC)C(=C)O
product: CSC1(CF)CNCCC1=O
barrier: 117 ± 3 kJ/mol
reaction energy: -126 ± 3 kJ/mol

reactant: C=NCC(CF)(SC)C(=C)O
product: C=NCC/C(O)=C(\CF)SC
barrier: 139 ± 3 kJ/mol
reaction energy: -36 ± 3 kJ/mol

reactant: C=NCC(CF)(SC)C(=C)O
product: C=NCC(CF)(SC)C(C)=O
barrier: 260 ± 3 kJ/mol
reaction energy: -44 ± 3 kJ/mol

reactant: C=NCC(CF)(SC)C(=C)O
product: C=C(CF)SC.C=C=O.C=N
barrier: 271 ± 3 kJ/mol
reaction energy: 151 ± 3 kJ/mol

reactant: C=NCC(CF)(SC)C(=C)O
product: CS[C@@]1(CF)C=NC[C@]1(C)O
barrier: 296 ± 3 kJ/mol
reaction energy: -91 ± 3 kJ/mol

reactant: C=NCC(CF)(SC)C(=C)O
product: CS[C@@]1(CF)C=NC[C@@]1(C)O
barrier: 305 ± 3 kJ/mol
reaction energy: -92 ± 3 kJ/mol